Easiest reactions found, calculated (electronic energies, gas phase; reactants and products apart; closed-shell steps only)

reaction, barrier, reaction energy (kcal/mol)
C/N=C(\F)OC.C1CN2OC2N1 >> C/N=C(/OC)N1CCN2OC21.F  34.3 ± 0.8  -6.0 ± 0.8
C/C=C(/PC)C(C)=O >> C=C/C(PC)=C(/C)O  33.2 ± 0.6  6.8 ± 0.6
C/C=C(/PC)C(C)=O >> C/C(O)=C1\C(C)P1C  45.2 ± 2.1  11.9 ± 0.6
C/C=C(/PC)C(C)=O >> C=C(O)/C(=C\C)PC  67.3 ± 0.6  10.9 ± 0.6
C/C=C(/PC)C(C)=O >> CPC1=C(C)OCC1  68.8 ± 0.6  -1.5 ± 0.6
C/C=C(/PC)C(C)=O >> CC=C=PC.CC=O  69.3 ± 2.1  35.8 ± 0.6
CC1(CF)CCON1 >> CC1(F)CCONC1  64.7 ± 0.6  -5.3 ± 0.6
CC1(CF)CCON1 >> CC(=N)CF.CC=O  65.5 ± 0.6  -16.0 ± 0.6
CC1(CF)CCON1 >> C=C(CF)CCON  70.9 ± 0.6  19.0 ± 0.6
CC1(CF)CCON1 >> C=CC(C)(CF)NO  85.4 ± 0.6  12.8 ± 0.6
CC(C)(N)CC(N)(O)Cl >> CC(C)(N)CC(N)=O.Cl  4.1 ± 0.6  -6.3 ± 0.6
CC(C)(N)CC(N)(O)Cl >> CC(C)(N)CC(=N)O.Cl  19.9 ± 0.6  7.1 ± 0.6
CC(C)(N)CC(N)(O)Cl >> CC(C)(N)CC(=N)Cl.O  60.2 ± 0.6  12.7 ± 0.6
CC(C)(N)CC(N)(O)Cl >> CC(C)=CC(N)(O)Cl.N  65.6 ± 0.6  20.4 ± 0.6
NCC1C=C1Br.SN1CNCO1 >> NC[C@@H]1C[C@]1(Br)SN1CNCO1  47.9 ± 0.8  -51.9 ± 0.9
C=CC(C)(C)C(C)Cl >> C=CC(C)(C)C=C.Cl  54.0 ± 0.6  21.3 ± 0.6
C=CC(C)(C)C(C)Cl >> C=CCl.CC=C(C)C  60.2 ± 0.6  25.3 ± 0.6
C=CC(C)(C)C(C)Cl >> C=CC(C)(Cl)C(C)C  65.5 ± 0.6  0.3 ± 0.6